Loss of water: 7 computed examples (gas phase, no zero-point energy; products apart; closed-shell steps only; machine-learned potential, ±3 kJ/mol)

(reaction energy, barrier; kJ/mol)
CP(O)C#CN → CP=C=C=N.O: 131, 202
C[C@H]1C[C@H](F)[C@](O)(CO)C1 → C[C@@H]1C/C(=C\O)[C@@H](F)C1.O: 49, 336
CC(C)=C(F)CO → C=C(C)C(=C)F.O: 35, 345
O[C@H]1N(P)CO[C@@]1(O)CS → O.OC1(CS)C=[N+]([PH-])CO1: 133, 229
C/C(CP)=C(\O)C/C=C/O → C#CC/C(O)=C(/C)CP.O: 115, 348
CC=C=C(CO)C(F)=S → C=C(C#CC)C(F)=S.O: 49, 230
ON(CS)C1=CC1 → C1=CCSCN=1.O: -175, 195